Calculated barriers for different R in [R]C(C=C)OC(C)=N (electronic energies, gas phase; products apart; closed-shell steps only; lowest routes found; ±0.6 kcal/mol)

R = silyl: C=CC([SiH3])OC(C)=N → C=C=C[SiH3].CC(N)=O

| R | barrier relative to R = H (kcal/mol) | reaction energy (kcal/mol) |
|---|---|---|
| silyl | -13.3 | 7.3 |
| methoxy | -13.8 | 19.1 |
| difluoromethyl | -6.0 | 14.0 |
| fluoro | -5.3 | 24.5 |
| methylthio | -13.0 | 12.4 |
| bromo | -6.4 | 17.5 |
| trifluoromethyl | -6.9 | 14.4 |
| H | 0.0 | 13.6 |
| trifluoromethoxy | -6.2 | 21.8 |
| propargyl | -7.1 | 16.0 |
(R = H: 66.9 kcal/mol)